Lowest calculated barriers found (electronic energies, gas phase; products apart; closed-shell steps only; from a machine-learned potential, ±0.6 kcal/mol)

From CC1=COCN(C)C1(C)F
* C=C(F)/C(C)=C\OCNC, barrier 72.5 kcal/mol; energy change 23.8 kcal/mol
* CC1=C(C)N(C)C(F)OC1, barrier 76.5 kcal/mol; energy change -2.6 kcal/mol
* C[C@H]1[C@@H]2CN(CO2)[C@]1(C)F, barrier 111.9 kcal/mol; energy change -3.2 kcal/mol

* * *

From NC(C=O)/C=N\C(=O)Cl
* Cl.O=CC1C=NC(=O)N1, barrier 15.5 kcal/mol; energy change -7.7 kcal/mol  (loss of hydrogen chloride)
* Cl.N/C(C=O)=C/N=C=O, barrier 29.2 kcal/mol; energy change -2.3 kcal/mol  (loss of hydrogen chloride)
* N/C(C=O)=C/N=C(\O)Cl, barrier 31.2 kcal/mol; energy change 3.2 kcal/mol  ([1,5] hydrogen shift)
* O=C[C@H]1C=N[C@@](O)(Cl)N1, barrier 35.9 kcal/mol; energy change -1.6 kcal/mol
* N[C@H]1[C@@H]2OC(Cl)=N[C@H]1O2, barrier 37.2 kcal/mol; energy change 19.4 kcal/mol
* N/C(C=O)=C\N=C(/O)Cl, barrier 37.7 kcal/mol; energy change -4.8 kcal/mol  ([1,5] hydrogen shift)
* N/C=C/N=C(/Cl)OC=O, barrier 41.2 kcal/mol; energy change 5.0 kcal/mol  ([1,5] shift of a group)